Calculated reactions, lowest barriers found (gas phase, electronic energies; reactants and products apart; from a machine-learned potential)

reactant: C=C1SC1=O.CCO/C=N/C
product: C=C([S-])C(=O)/[N+](C)=C\OCC
barrier: 30 ± 3 kJ/mol
reaction energy: 7 ± 3 kJ/mol

reactant: C=C1SC1=O.CCO/C=N/C
product: C=C(S)C(=O)C(C)O/C=N/C
barrier: 149 ± 3 kJ/mol
reaction energy: -134 ± 3 kJ/mol

* * *

reactant: C=C1CCNC1(Cl)Br
product: Br.C=C1CCN=C1Cl
barrier: 58 ± 2 kJ/mol
reaction energy: 35 ± 3 kJ/mol

reactant: C=C1CCNC1(Cl)Br
product: ClC1=C(CBr)CCN1
barrier: 81 ± 2 kJ/mol
reaction energy: -15 ± 2 kJ/mol

reactant: C=C1CCNC1(Cl)Br
product: C=C1CCN=C1Br.Cl
barrier: 83 ± 2 kJ/mol
reaction energy: 31 ± 2 kJ/mol

reactant: C=C1CCNC1(Cl)Br
product: Cl[C@@]12CCN[C@]1(Br)C2
barrier: 181 ± 2 kJ/mol
reaction energy: 50 ± 2 kJ/mol

reactant: C=C1CCNC1(Cl)Br
product: CC1=C(Cl)NC(Br)C1
barrier: 330 ± 2 kJ/mol
reaction energy: -34 ± 2 kJ/mol

reactant: C=C1CCNC1(Cl)Br
product: C=NC(Cl)(Br)C(=C)C
barrier: 358 ± 9 kJ/mol
reaction energy: 72 ± 2 kJ/mol

* * *

reactant: CC(=O)NCC(O)O
product: C[C@@]1(O)NC[C@@H](O)O1
barrier: 169 ± 2 kJ/mol
reaction energy: 54 ± 2 kJ/mol

reactant: CC(=O)NCC(O)O
product: CC(=O)NCC=O.O
barrier: 209 ± 2 kJ/mol
reaction energy: 55 ± 2 kJ/mol

reactant: CC(=O)NCC(O)O
product: CC(=O)OC(O)CN
barrier: 219 ± 2 kJ/mol
reaction energy: 19 ± 2 kJ/mol

reactant: CC(=O)NCC(O)O
product: C=C(O)NCC(O)O
barrier: 298 ± 2 kJ/mol
reaction energy: 112 ± 2 kJ/mol

reactant: CC(=O)NCC(O)O
product: C.O=C=NCC(O)O
barrier: 374 ± 2 kJ/mol
reaction energy: 77 ± 2 kJ/mol

* * *

reactant: OB(O)C(O)(O)Cc1ccccc1
product: O.O=C(Cc1ccccc1)B(O)O
barrier: 181 ± 4 kJ/mol
reaction energy: 33 ± 4 kJ/mol

reactant: OB(O)C(O)(O)Cc1ccccc1
product: O=C(O)Cc1ccccc1.OBO
barrier: 338 ± 4 kJ/mol
reaction energy: 21 ± 4 kJ/mol

* * *

reactant: COCC(O)(O)c1ccc(C)cc1
product: COCC(=O)c1ccc(C)cc1.O
barrier: 197 ± 2 kJ/mol
reaction energy: 39 ± 2 kJ/mol

reactant: COCC(O)(O)c1ccc(C)cc1
product: COCC(=O)O.Cc1ccccc1
barrier: 335 ± 2 kJ/mol
reaction energy: 14 ± 2 kJ/mol

* * *

reactant: CC(F)C#N.CN=C1CC1
product: C=NC1(/N=C/C(C)F)CC1
barrier: 145 ± 3 kJ/mol
reaction energy: -70 ± 3 kJ/mol

reactant: CC(F)C#N.CN=C1CC1
product: CC(F)C(=N)N(C)C1=CC1
barrier: 201 ± 3 kJ/mol
reaction energy: -14 ± 3 kJ/mol

reactant: CC(F)C#N.CN=C1CC1
product: C/N=C(\F)CCC(C)C#N
barrier: 361 ± 10 kJ/mol
reaction energy: -248 ± 3 kJ/mol